Calculated reactions, lowest barriers found (gas phase, no zero-point energy; reactants and products apart; closed-shell steps only; from a machine-learned potential)

product, reaction energy, barrier (kJ/mol)

Start: CN[C@@H]1C[C@@H](C)C(C)(C)O1
C/N=C\CC(C)C(C)(C)O	57 ± 3	267 ± 3
CN/C=C/C(C)C(C)(C)O	50 ± 3	286 ± 3
CC1C=COC1(C)C.CN	93 ± 3	289 ± 3
CNC(O)CC(C)=C(C)C	58 ± 3	361 ± 3
C[NH2+][C@@H]1[CH-][C@@H](C)C(C)(C)O1	325 ± 3	375 ± 3
Start: CCC1=C(CC)C(C)(O)O1
CC(=O)O.CCC#CCC	5 ± 2	244 ± 2
CCC1=C(C)OC1(O)CC	-1 ± 2	339 ± 2
Start: C/C(N)=C(/C(=O)C#N)P(N)Br
CC(=N)/C(=C(\O)C#N)P(N)Br	34 ± 3	37 ± 3
Start: NC[C@@H]1NC=C([SiH3])[C@H]1O
NC[C@@H]1[NH+]=C[C@H]([SiH3])[C@H]1[O-]	193 ± 3	235 ± 3
O[C@@H]1[C@H]([SiH3])[C@H]2NC[C@@H]1N2	1 ± 3	252 ± 3
NCC1C=C([SiH3])C=N1.O	34 ± 3	255 ± 3
N=C/C([SiH3])=C(/O)CCN	22 ± 3	330 ± 3
N=CC([SiH3])/C(O)=C\CN	47 ± 3	340 ± 3
Start: CC/N=C(/CSC)SCS
C=S.CCNC(=S)CSC	48 ± 3	163 ± 3
C=S.CC/N=C(\S)CSC	98 ± 3	212 ± 3
C/C=N/C(=S)CSC.CS	65 ± 3	260 ± 3
CCN/C(=C/SC)SCS	30 ± 3	263 ± 3
CC/N=C/CSC.S=CS	82 ± 3	287 ± 3
Start: CCC(O)NN.N=C(O)C(=O)Cl
CCC(NN)OC(=O)C(=N)O.Cl	-56 ± 4	140 ± 4
Start: C1CC2=C(O1)P2.N#CC(=O)SN1NO1
N#C[C@@H](O[C@@]12CCOC1=P2)SN1NO1	-81 ± 4	56 ± 4
O=C(/C=N/C12CCOC1=P2)SN1NO1	-140 ± 4	69 ± 4
O=C(/C=N/C12OCCC1=P2)SN1NO1	-158 ± 4	79 ± 4
Start: CC(C)C(C)(C=S)NN
C/C(=C\S)NN.C=CC	86 ± 3	182 ± 3
C=S.CC(C)=C(C)NN	114 ± 3	214 ± 3
CC1(C)[C@@H](S)[C@@]1(C)NN	32 ± 3	278 ± 3
C/C(C=S)=N/N.CCC	41 ± 3	413 ± 3